Computed reactions, easiest found (gas phase, no zero-point energy; reactants and products apart; machine-learned potential)

reaction, barrier, reaction energy (kcal/mol)
C#CC(=C)CC.C1=CC2=CN2C1>>C#C[C@]1(CC)C[C@@H]2C=C3[C@H]1N3C2  16.8 ± 0.9  -42.3 ± 0.8
C#CC(=C)CC.C1=CC2=CN2C1>>CCC1=C=C[C@H]2CN3C=C3[C@H]2C1  30.1 ± 0.8  -26.6 ± 0.8
C[C@]12O[C@@]1(C#N)C2=O>>CC(=O)C(=C=O)C#N  26.9 ± 0.6  -66.5 ± 0.6
C[C@]12O[C@@]1(C#N)C2=O>>CC(=C=O)C(=O)C#N  29.0 ± 0.6  -60.7 ± 0.6
CC1OC=C1Cl.NC(O)=C=C=O>>C[C@H]1O[C@@H](C(=C=O)C(=N)O)[C@@H]1Cl  23.6 ± 0.8  -43.3 ± 0.8
CC1OC=C1Cl.NC(O)=C=C=O>>C[C@H]1O[C@@H]2[C@@]1(Cl)OC#C[C@]2(N)O  61.3 ± 0.9  39.8 ± 0.9
C=CC(=C)/C(F)=C(\C)CS>>C=C/C(C)=C(\F)C(=C)CS  38.4 ± 0.7  0.1 ± 0.7
C=CC(=C)/C(F)=C(\C)CS>>C=CC1=C(F)C(C)(CS)C1  44.7 ± 0.7  3.7 ± 0.7
C=CC(=C)/C(F)=C(\C)CS>>C=CC(=C)[C@]1(F)C[C@@H]1CS  78.3 ± 0.7  10.6 ± 0.7
CN(C)C/C=C/CCS>>C=CCCN(C)C.C=S  45.1 ± 0.6  29.6 ± 0.6
CN(C)C/C=C/CCS>>CN(C)CCC1CCS1  59.6 ± 2.1  -1.4 ± 0.6
CN(C)C/C=C/CCS>>C=CCCCS.C=NC  62.1 ± 0.7  16.6 ± 0.6
CN(C)C/C=C/CCS>>C/C=C/CN(C)C.C=S  80.8 ± 0.6  26.7 ± 0.6
CN(C)C/C=C/CCS>>CN1CCC(CCS)C1  107.2 ± 0.6  -17.0 ± 0.6
F[C@@]1(ON2C=CC2)C[C@H](S)C1>>C=C/C=N/O[C@@]1(F)C[C@@H](S)C1  19.6 ± 0.8  -25.5 ± 0.8
F[C@@]1(ON2C=CC2)C[C@H](S)C1>>O=C(F)C[C@H](S)C[C@H]1C=NC1  50.8 ± 0.8  -65.1 ± 0.8
F[C@@]1(ON2C=CC2)C[C@H](S)C1>>C1=CN=C1.O[C@@]1(F)C[C@@H](S)C1  51.3 ± 2.1  14.8 ± 0.8
F[C@@]1(ON2C=CC2)C[C@H](S)C1>>CC(F)(CC=S)ON1C=CC1  68.2 ± 0.8  -5.8 ± 0.8